Calculated reaction path (gas phase, electronic energies; from a machine-learned potential, ±0.6 kcal/mol)

CNC(O)OC(C)=N → C/N=C\O.CC(N)=O

Start (Å)
C -1.1 0.1 -2.0
N -0.4 1.1 -1.3
C -0.6 1.3 0.1
O -1.9 1.6 0.4
O -0.4 0.0 0.8
C 0.9 -0.4 1.0
C 1.0 -1.6 1.8
N 1.8 0.2 0.4
H -0.8 -0.0 -3.0
H -1.0 -0.9 -1.5
H -2.2 0.3 -2.0
H 0.6 1.0 -1.4
H 0.1 2.0 0.5
H -2.5 0.9 0.1
H 0.3 -2.4 1.5
H 2.0 -2.0 1.9
H 0.7 -1.3 2.8
H 2.7 -0.2 0.6

Saddle point (Å), 17.3 kcal/mol above the start
C -1.2 0.2 -2.0
N -0.4 1.1 -1.1
C -0.9 1.5 0.0
O -2.2 1.6 0.3
O -0.4 -0.2 1.3
C 0.8 -0.5 1.0
C 1.4 -1.6 1.9
N 1.6 0.0 0.1
H -0.6 -0.1 -2.8
H -1.5 -0.7 -1.5
H -2.0 0.8 -2.4
H 0.6 0.7 -0.9
H -0.3 2.1 0.7
H -2.7 1.0 -0.3
H 0.8 -2.6 1.7
H 2.4 -1.8 1.7
H 1.2 -1.4 2.9
H 2.5 -0.4 0.0

Product (Å), -11.0 kcal/mol from the start
C -0.7 0.6 -2.1
N 0.0 1.8 -1.6
C -0.4 2.4 -0.6
O -1.3 2.0 0.3
O -1.0 -0.7 0.8
C 0.2 -1.0 1.0
C 0.5 -2.2 1.9
N 1.2 -0.3 0.6
H -0.7 0.6 -3.2
H -0.1 -0.3 -1.8
H -1.7 0.5 -1.7
H 1.1 0.5 -0.0
H 0.1 3.3 -0.3
H -1.4 1.0 0.3
H -0.2 -3.0 1.5
H 1.5 -2.5 1.8
H 0.2 -2.0 2.9
H 2.2 -0.6 0.8

Changing bonds at start, saddle and product (Å; atoms numbered as listed): N2–H12 1.01, 1.11, 2.34; C3–O5 1.46, 2.17, 3.38; N8–H12 2.29, 1.53, 1.01


[N-]=[N+]=NCC(O)CC(N)=O → C=NC(O)CC(N)=O.N#N (loss of nitrogen)

Start (Å)
C -1.3 -0.3 -0.8
C -0.0 0.2 -0.2
O -0.3 1.2 0.8
C 0.8 -0.9 0.4
N -2.1 0.8 -1.3
N -3.2 0.6 -1.6
N -4.3 0.5 -2.0
C 2.2 -0.6 0.8
N 2.4 0.7 1.3
O 3.1 -1.4 0.6
H -1.1 -1.0 -1.6
H -1.9 -0.8 -0.0
H 0.5 0.7 -1.0
H -0.9 1.8 0.4
H 0.8 -1.7 -0.3
H 0.3 -1.3 1.3
H 3.3 0.9 1.6
H 1.6 1.3 1.5

Saddle point (Å), 44.2 kcal/mol above the start
C -1.4 -0.4 -0.7
C -0.0 0.2 -0.2
O -0.3 1.1 0.9
C 0.9 -0.9 0.3
N -1.8 0.7 -1.3
N -3.6 0.5 -1.9
N -4.6 0.8 -2.3
C 2.3 -0.5 0.7
N 2.4 0.7 1.2
O 3.2 -1.3 0.6
H -1.1 -1.3 -1.3
H -1.9 -0.7 0.2
H 0.5 0.8 -1.0
H -1.0 1.7 0.6
H 1.0 -1.7 -0.4
H 0.4 -1.4 1.2
H 3.3 1.0 1.6
H 1.6 1.3 1.5

Product (Å), -45.3 kcal/mol from the start
C -1.5 -0.7 -0.4
C 0.6 0.3 -0.1
O 0.1 0.8 1.1
C 1.7 -0.7 0.3
N -0.4 -0.5 -0.9
N -7.6 -0.3 -3.4
N -8.5 0.1 -3.9
C 3.0 -0.1 0.8
N 2.9 1.0 1.6
O 4.1 -0.6 0.5
H -2.2 -1.3 -1.0
H -1.8 -0.3 0.6
H 1.0 1.1 -0.7
H -0.5 1.6 0.9
H 2.0 -1.3 -0.6
H 1.3 -1.4 1.1
H 3.7 1.4 2.0
H 2.0 1.3 1.9

Changing bonds at start, saddle and product (Å; atoms numbered as listed): C1–C2 1.52, 1.58, 2.34; N5–N6 1.23, 1.96, 7.72; C2–N5 2.40, 2.16, 1.45


C=C(C)N(C#CS)NC → C=C(C)N=C=CS.C=N

Start (Å)
C 2.0 1.0 -0.0
C 0.8 1.0 0.4
C 0.1 2.2 1.0
N -0.0 -0.2 0.5
C 0.5 -1.3 0.0
C 0.9 -2.4 -0.4
S 1.5 -3.9 -0.7
N -1.4 -0.0 0.6
C -2.1 -0.2 -0.6
H 2.6 1.9 -0.0
H 2.5 0.1 -0.4
H -0.3 2.1 2.0
H 0.8 3.1 1.0
H -0.8 2.5 0.4
H 1.4 -3.9 -2.0
H -1.7 -0.7 1.3
H -3.2 -0.2 -0.4
H -1.9 -1.2 -1.1
H -1.9 0.6 -1.3

Saddle point (Å), 35.3 kcal/mol above the start
C 2.2 1.1 0.1
C 1.0 1.1 0.7
C 0.3 2.2 1.3
N 0.2 -0.1 0.7
C 0.6 -1.2 0.1
C 0.3 -2.1 -0.7
S 0.3 -3.7 -1.1
N -1.6 0.3 0.2
C -2.0 -0.6 -0.8
H 2.8 2.0 0.2
H 2.7 0.3 -0.3
H 0.0 2.0 2.3
H 1.0 3.1 1.4
H -0.6 2.5 0.8
H 0.5 -3.7 -2.4
H -1.9 -0.1 1.0
H -2.8 -1.3 -0.6
H -1.0 -1.4 -1.0
H -2.0 -0.1 -1.8

Product (Å), -16.2 kcal/mol from the start
C 2.6 0.6 0.4
C 1.3 0.8 0.8
C 0.6 2.0 1.3
N 0.4 -0.4 0.9
C 0.3 -1.2 -0.0
C 0.1 -2.1 -0.9
S 1.1 -3.6 -0.9
N -2.4 0.8 -0.1
C -3.3 0.2 -0.8
H 3.2 1.5 0.4
H 3.0 -0.3 0.2
H 0.3 1.9 2.3
H 1.3 2.9 1.2
H -0.3 2.2 0.6
H 1.8 -3.2 -2.0
H -2.1 0.2 0.7
H -3.7 -0.8 -0.6
H -0.7 -2.0 -1.6
H -3.6 0.7 -1.7

Bond lengths, start to saddle to product (Å; atoms in order): N4–N8 1.42, 2.01, 3.23; C9–H18 1.09, 1.24, 3.44; C6–H18 3.09, 1.51, 1.08